Computed activation energies (gas phase, no zero-point energy; relative to separate molecules; closed-shell steps only)

Reactions of CC([SiH3])(CP)ON
  CC(=O)CP.N[SiH3]   activation energy 41.5 ± 0.5 kcal/mol
  C/C([SiH3])=C\P.NO   activation energy 59.1 ± 0.5 kcal/mol
  C/C([SiH3])=C/P.NO   activation energy 59.1 ± 0.5 kcal/mol
  C=C([SiH3])CP.NO   activation energy 59.7 ± 0.5 kcal/mol
  CC(=[SiH2])CP.NO   activation energy 67.3 ± 0.5 kcal/mol


Reactions of C[C@@H](Br)[C@@H]1CNCO1
  Br.C=CC1CNCO1   activation energy 55.6 ± 0.6 kcal/mol
  C=NC[C@H](O)[C@@H](C)Br   activation energy 57.5 ± 0.6 kcal/mol
  C[C@@H]1CNCO[C@@H]1Br   activation energy 62.0 ± 0.6 kcal/mol
  C/C(Br)=C/CNCO   activation energy 73.3 ± 0.6 kcal/mol
  BrCCC1CNCO1   activation energy 74.2 ± 0.6 kcal/mol
  CC(Br)[C-]1C[NH2+]CO1   activation energy 85.2 ± 0.6 kcal/mol
  C=NC.CC(Br)C=O   activation energy 95.3 ± 0.6 kcal/mol


Reactions of CC1=NPOCCO1
  CC1N=POCCO1   activation energy 44.4 ± 0.6 kcal/mol
  CC(=O)N1CCOP1   activation energy 54.3 ± 0.6 kcal/mol
  C=COPNC(C)=O   activation energy 63.6 ± 0.6 kcal/mol
  CC(=O)N=P.CC=O   activation energy 67.0 ± 0.6 kcal/mol
  C=C=NPOCCO   activation energy 69.1 ± 0.6 kcal/mol
  C=C1NPOCCO1   activation energy 70.0 ± 0.6 kcal/mol
  C=CO/C(C)=N\PO   activation energy 71.6 ± 0.6 kcal/mol
  CCO/P=N\C(C)=O   activation energy 72.8 ± 0.6 kcal/mol


Reactions of CCCC(C#CCl)CC
  C=CC.CCC=C=CCl   activation energy 56.6 ± 0.6 kcal/mol
  C=C.CCCC=C=CCl   activation energy 57.4 ± 0.6 kcal/mol
  CC[C@@H]1C(=CCl)[C@H]1CC   activation energy 79.5 ± 2.1 kcal/mol


Reactions of CC1(O)CNC(=O)OC1
  CC1(O)CN=C(O)OC1   activation energy 47.0 ± 0.6 kcal/mol
  CC1(CO)CNC(=O)O1   activation energy 62.4 ± 0.6 kcal/mol
  CC1=CNC(=O)OC1.O   activation energy 73.3 ± 0.6 kcal/mol
  CC(O)(CO)CN=C=O   activation energy 75.0 ± 0.6 kcal/mol
  CC1=COC(=O)NC1.O   activation energy 76.8 ± 0.6 kcal/mol
  CC(O)(C=O)CNC=O   activation energy 89.8 ± 0.6 kcal/mol
  O[C@@]12CN[C@@](O)(C1)OC2   activation energy 90.5 ± 0.7 kcal/mol


Reactions of CC/C=C(\O)C(O)=S
  CC/C=C(\O)C(=O)S   activation energy 30.4 ± 0.6 kcal/mol
  CCCC(=O)C(=O)S   activation energy 42.3 ± 0.6 kcal/mol
  CCCC1(O)SC1=O   activation energy 52.3 ± 0.6 kcal/mol
  C/C=C/C(O)=C(/O)S   activation energy 67.1 ± 0.6 kcal/mol
  C.C=CC(=O)C(O)=S   activation energy 70.2 ± 0.6 kcal/mol
  CCCC(=O)C(O)=S   activation energy 72.2 ± 0.6 kcal/mol


Reactions of CC(Cl)=C=S.SC=C1COC1
  C/C(Cl)=C\SC1(C=S)COC1   activation energy 13.3 ± 0.8 kcal/mol
  C[C@@](Cl)(C=S)[C@@H]1OC/C1=C\S   activation energy 25.1 ± 0.8 kcal/mol
  CC(Cl)(C=S)C1(C=S)COC1   activation energy 25.2 ± 2.1 kcal/mol
  C/C(Cl)=C\SSC=C1COC1   activation energy 26.2 ± 2.1 kcal/mol
  C/C(Cl)=C1/OC/C(=C\S)CS1   activation energy 27.5 ± 0.8 kcal/mol


Reactions of C=C1[N-]C23C[S+]2C13
  C=C=NC1=CSC1   activation energy 27.9 ± 0.5 kcal/mol


Reactions of CCOPO.OC1C=C1CF
  CCOPO[C@@]1(CF)C[C@H]1O   activation energy 42.8 ± 0.8 kcal/mol
  CCOPO[C@@H]1[C@H](O)[C@H]1CF   activation energy 48.7 ± 0.8 kcal/mol


Reactions of C/C(O)=C/ON.C=CC(=N)C=C
  C=CC(=N)CCC(ON)C(C)=O   activation energy 25.3 ± 0.8 kcal/mol
  C=CC(=N)[C@@H](C)[C@@H](ON)C(C)=O   activation energy 27.6 ± 0.9 kcal/mol
  C=CC(=N)C(C)O/C(C)=C\ON   activation energy 55.3 ± 0.8 kcal/mol


Reactions of C=C(C)/C=C(\[SiH3])C(N)CS
  CC1=C[C@@H]([C@H](N)CS)[SiH2]C1   activation energy 60.6 ± 0.7 kcal/mol
  C=C(C)C[C@@]1([SiH3])SC[C@H]1N   activation energy 60.8 ± 2.1 kcal/mol
  C[C@@H]1C=C([C@@H](N)CS)[SiH2]C1   activation energy 63.7 ± 0.7 kcal/mol
  CC(C)=CC(=[SiH2])C(N)CS   activation energy 64.0 ± 2.1 kcal/mol


Reactions of ClCC1CNC1
  C=CCN=C.Cl   activation energy 59.1 ± 0.5 kcal/mol
  C=C1CNC1.Cl   activation energy 63.8 ± 0.4 kcal/mol
  ClC1CCNC1   activation energy 63.8 ± 0.4 kcal/mol
  ClC[C-]1C[NH2+]C1   activation energy 76.9 ± 0.4 kcal/mol